Computed reactions and their energies (electronic energies, gas phase; products apart; closed-shell steps only; ±2 kJ/mol)

{"reactant": "C=C([C@H](O)S)[C@](C)(C[SiH3])ON", "reactions_kj_mol": [{"product": "C=C(C=S)C(C)(C[SiH3])ON.O", "reaction_energy": 43, "type": "loss of water"}, {"product": "C=C(C=O)C(C)(C[SiH3])ON.S", "reaction_energy": 41, "type": "loss of hydrogen sulfide"}, {"product": "C=C(C[SiH3])C(=C)C(O)S.NO", "reaction_energy": 75}]}


{"reactant": "NCP1NC12CO2", "reactions_kj_mol": [{"product": "NCP1=NC=1CO", "reaction_energy": -72}, {"product": "NCP1CC(=O)N1", "reaction_energy": -249}, {"product": "N=C1COP1CN", "reaction_energy": -129}, {"product": "COC1=P(CN)=N1", "reaction_energy": -60}]}


{"reactant": "CNC(N)S/C(C)=N/O", "reactions_kj_mol": [{"product": "C/C(S)=N\\O.C/N=C/N", "reaction_energy": 42}]}


{"reactant": "CC1C=C(F)OC1", "reactions_kj_mol": [{"product": "C[C@H]1C[C@H]1C(=O)F", "reaction_energy": -56, "type": "[1,3] shift of a group"}, {"product": "CC/C=C\\C(=O)F", "reaction_energy": -73}]}


{"reactant": "C=C1C(=O)N2/C(=N/O)C(=O)C12", "reactions_kj_mol": [{"product": "C=C1C(=O)N2C(N=O)=C(O)C12", "reaction_energy": 104, "type": "[1,5] hydrogen shift"}, {"product": "O=C=C1CN(O)C2=NC1C2=O", "reaction_energy": 185, "type": "[3,3] sigmatropic shift"}, {"product": "O=C=C1C=N/C(=N/O)C(=O)C1", "reaction_energy": -121}, {"product": "CC(=C=O)C1=N/C(=N/O)C1=O", "reaction_energy": -34}]}


{"reactant": "C=C/C(C)=C(/C)C(F)(P)CN", "reactions_kj_mol": [{"product": "C/C=C(/C)[C@]1(C)P[C@]1(F)CN", "reaction_energy": -17}]}


{"reactant": "CCC/C(C)=N/CN", "reactions_kj_mol": [{"product": "C=NC(=C)CCC.N", "reaction_energy": 80, "type": "loss of ammonia"}]}


{"reactant": "OC(F)OC1=NC1", "reactions_kj_mol": [{"product": "O=C1CN1.O=CF", "reaction_energy": -12}, {"product": "F.O=COC1=NC1", "reaction_energy": 29, "type": "loss of hydrogen fluoride"}, {"product": "O=CF.OC1=NC1", "reaction_energy": 21}, {"product": "N#CCOC(O)F", "reaction_energy": -147}]}